Computed reactions and barriers (gas phase, electronic energies; reactants and products apart; closed-shell steps only; from a machine-learned potential)

reactant: CC[C:4]1(C)C(=[CH2:1])[S:2][C:3]1=O
product: CC[C:4]1(C)C(=[S:2])[CH2:1]1.[O+]#[C-:3]
bonds: broken S2-C3, C3-C4; formed C1-C4
barrier: 59 ± 2 kcal/mol
reaction energy: +34 ± 1 kcal/mol

reactant: C=[C:1]1[S:2][C:3](=O)[C:4]1(C)CC
product: C=[C:1]=[S:2].CC[C:4](C)=[C:3]=O
bonds: broken C1-C4, S2-C3
barrier: 61 ± 1 kcal/mol
reaction energy: +46 ± 1 kcal/mol

reactant: C=[C:1]1[S:2][C:3](=O)[C:4]1(C)CC
product: C=[C:1]=[C:4](C)CC.O=[C:3]=[S:2]
bonds: broken C1-S2, C3-C4
barrier: 62 ± 1 kcal/mol
reaction energy: +15 ± 1 kcal/mol

reactant: C[C:2]1([CH2:3][CH3:4])C(=O)SC1=[CH2:1]
product: C[C:2]1=C([CH3:1])SC1=O.[CH2:3]=[CH2:4]
bonds: broken C2-C3, C4-H5; formed C1-H5
barrier: 63 ± 1 kcal/mol
reaction energy: +31 ± 1 kcal/mol

reactant: CCC1(C)C(=[CH2:1])[S:2][C:3]1=O
product: CCC1(C)C(=[S:2])[CH2:1][C:3]1=O
bonds: broken S2-C3; formed C1-C3
barrier: 65 ± 2 kcal/mol
reaction energy: +14 ± 1 kcal/mol

reactant: C=[C:1]1SC(=O)[C:2]1(CC)[CH3:3]
product: C=[CH:1]SC(=O)[C:2](CC)=[CH2:3]
bonds: broken C1-C2, C3-H4; formed C1-H4
barrier: 103 ± 1 kcal/mol
reaction energy: +11 ± 1 kcal/mol

reactant: NC#C[CH:1]1[CH2:2][CH2:3][C:4]1=O
product: NC#C[CH:1]=[C:4]=O.[CH2:2]=[CH2:3]
bonds: broken C1-C2, C3-C4
barrier: 46 ± 1 kcal/mol
reaction energy: +26 ± 1 kcal/mol

reactant: C([NH2:1])#[C:2]C1CC[C:3]1=[O:4]
product: C(=[NH:1])=[C:2]1[C@@H]2CC[C@@:3]21[OH:4]
bonds: broken N1-H5; formed C2-C3, O4-H5
barrier: 49 ± 1 kcal/mol
reaction energy: +22 ± 1 kcal/mol

reactant: NC#C[CH:1]1[CH2:2][CH2:3][C:4]1=O
product: NC#C[CH:1]=[CH2:2].O=[C:4]=[CH2:3]
bonds: broken C1-C4, C2-C3
barrier: 55 ± 1 kcal/mol
reaction energy: +23 ± 1 kcal/mol

reactant: N[C:1]#C[CH:2]1C[CH2:3][C:4]1=O
product: N[CH:1]=C=[CH:2]C[CH:3]=[C:4]=O
bonds: broken C2-C4, C3-H5; formed C1-H5
barrier: 70 ± 1 kcal/mol
reaction energy: +1 ± 1 kcal/mol

reactant: O=C1CCC1[C:2]#C[NH2:1]
product: O=C1CCC1[CH:2]=C=[NH:1]
bonds: broken N1-H3; formed C2-H3
barrier: 72 ± 1 kcal/mol
reaction energy: -11 ± 1 kcal/mol

reactant: C[C:3](/C=N/Cl)=[S:4].OC1=[CH:2]CC1=[CH2:1]
product: C[C@:3]1(/C=N/Cl)[CH2:1]C2=C(O)[C@H:2](C2)[S:4]1
bonds: formed C1-C3, C2-S4
barrier: 14 ± 1 kcal/mol
reaction energy: -1 ± 1 kcal/mol

reactant: CC(=S)/[CH:3]=[N:4]/Cl.OC1=[CH:2]CC1=[CH2:1]
product: CC(=S)[C@H:3]1[C@@H:2]2CC(=C2O)[CH2:1][N:4]1Cl
bonds: formed C1-N4, C2-C3
barrier: 29 ± 1 kcal/mol
reaction energy: +14 ± 1 kcal/mol

reactant: CC(=S)/[CH:3]=[N:4]/Cl.OC1=[CH:2]CC1=[CH2:1]
product: CC(=S)[C@H:3]1[CH2:1]C2=C(O)[C@H:2](C2)[N:4]1Cl
bonds: formed C1-C3, C2-N4
barrier: 34 ± 1 kcal/mol
reaction energy: +13 ± 1 kcal/mol

reactant: CC(S)([SiH3:1])[CH:2]=[C:3]=O
product: C[C@@]1(S)[SiH2:1][C@H:2]1[CH:3]=O
bonds: broken Si1-H4; formed Si1-C2, C3-H4
barrier: 40 ± 1 kcal/mol
reaction energy: +6 ± 1 kcal/mol

reactant: CC([SiH3])([SH:1])[CH:2]=C=O
product: CC([SiH3])([S-:1])[CH2:2]C#[O+]
bonds: broken S1-H3; formed C2-H3
barrier: 44 ± 1 kcal/mol
reaction energy: +35 ± 2 kcal/mol

reactant: CC([SiH3])([SH:1])[CH:2]=[C:3]=O
product: CC1([SiH3])[S:1][CH2:2]1.[O+]#[C-:3]
bonds: broken S1-H4, C2-C3; formed S1-C2, C2-H4
barrier: 44 ± 1 kcal/mol
reaction energy: -5 ± 1 kcal/mol

reactant: CC([SiH3])([SH:1])[CH:2]=[C:3]=O
product: CC1([SiH3])[S:1][C:3](=O)[CH2:2]1
bonds: broken S1-H4; formed S1-C3, C2-H4
barrier: 45 ± 1 kcal/mol
reaction energy: -19 ± 1 kcal/mol

reactant: C[C:1](S)(C=[C:3]=O)[SiH3:2]
product: C/[C:1](S)=C\[C:3](=O)[SiH3:2]
bonds: broken C1-Si2; formed Si2-C3
barrier: 55 ± 1 kcal/mol
reaction energy: -1 ± 1 kcal/mol

reactant: C[C:1]([SiH3])([SH:2])[CH:3]=C=[O:4]
product: C(#[CH:3])[OH:4].C[C:1]([SiH3])=[S:2]
bonds: broken C1-C3, S2-H5; formed O4-H5
barrier: 58 ± 1 kcal/mol
reaction energy: +54 ± 1 kcal/mol

reactant: C[C:1]#C[C:2](=S)[O:3]C=[NH:4]
product: C[C:1](=C=[C:2]=S)[NH:4]C=[O:3]
bonds: broken C2-O3; formed C1-N4
barrier: 29 ± 1 kcal/mol
reaction energy: -19 ± 1 kcal/mol

reactant: C[C:1]#C[C:2](=S)[O:3][CH:4]=N
product: C[CH:1]=C=[C:2]=S.N=[C:4]=[O:3]
bonds: broken C2-O3, C4-H5; formed C1-H5
barrier: 53 ± 1 kcal/mol
reaction energy: -7 ± 1 kcal/mol

reactant: N=COC(C#C[CH3:1])=[S:2]
product: N=COC(=C=C=[CH2:1])[SH:2]
bonds: broken C1-H3; formed S2-H3
barrier: 54 ± 1 kcal/mol
reaction energy: +17 ± 1 kcal/mol

reactant: CC(C)[P:1](CCP)[CH2:2][NH2:3]
product: CC(C)[PH:1]CCP.[CH2:2]=[NH:3]
bonds: broken P1-C2, N3-H4; formed P1-H4
barrier: 63 ± 1 kcal/mol
reaction energy: +24 ± 1 kcal/mol

reactant: CC(C)[P:1](CN)C[CH2:2]P
product: CC(C)[PH:1]1(CN)C[CH:2]1P
bonds: broken C2-H3; formed P1-C2, P1-H3
barrier: 68 ± 1 kcal/mol
reaction energy: +51 ± 1 kcal/mol

reactant: CC(C)P(CN)[CH2:1][CH2:2][PH2:3]
product: CC(C)P(CN)[CH3:1].[CH2:2]=[PH:3]
bonds: broken C1-C2, P3-H4; formed C1-H4
barrier: 85 ± 2 kcal/mol
reaction energy: +22 ± 1 kcal/mol

reactant: CC(C)P(CN)[CH2:1][CH2:2][PH2:3]
product: CC(C)P(CN)[CH2:1][PH:3][CH3:2]
bonds: broken C1-C2, P3-H4; formed C1-P3, C2-H4
barrier: 96 ± 2 kcal/mol
reaction energy: -7 ± 1 kcal/mol

reactant: C[C@@H:1]1[CH2:2]C=N[C@@H:3]1C=[S:4]
product: C/[CH:1]=[CH:2]/C=N\[CH:3]=C/[SH:4]
bonds: broken C1-C3, C2-H5; formed S4-H5
barrier: 52 ± 1 kcal/mol
reaction energy: +11 ± 1 kcal/mol

reactant: C[C@@H]1CC=N[C@@H:1]1C=[S:2]
product: CC1CC=N/[C:1]1=C/[SH:2]
bonds: broken C1-H3; formed S2-H3
barrier: 57 ± 1 kcal/mol
reaction energy: -6 ± 1 kcal/mol

reactant: C[C@@H:1]1[CH2:2]C=N[C@@H:3]1C=[S:4]
product: C[CH2:1][CH:2]1C=N[CH:3]=C[S:4]1
bonds: broken C1-C3, C2-H5; formed C1-H5, C2-S4
barrier: 80 ± 1 kcal/mol
reaction energy: -5 ± 1 kcal/mol

reactant: C#C[C:1](O)(C(S)=[CH2:4])[CH2:2][NH2:3]
product: C#C/[C:1](O)=C(/S)[CH3:4].[CH2:2]=[NH:3]
bonds: broken C1-C2, N3-H5; formed C4-H5
barrier: 47 ± 1 kcal/mol
reaction energy: +17 ± 1 kcal/mol

reactant: C=C(S)[C:2](O)(C#[CH:1])[CH2:3][NH2:4]
product: C=C(S)[C:2](O)=C=[CH2:1].[CH2:3]=[NH:4]
bonds: broken C2-C3, N4-H5; formed C1-H5
barrier: 51 ± 1 kcal/mol
reaction energy: +22 ± 1 kcal/mol

reactant: C=[C:3]([C:2](O)(C#[CH:1])CN)[SH:4]
product: C=[C:3]=[S:4].NC[C:2](O)=C=[CH2:1]
bonds: broken C2-C3, S4-H5; formed C1-H5
barrier: 52 ± 1 kcal/mol
reaction energy: +23 ± 1 kcal/mol

reactant: C#CC(O)(CN)C(=[CH2:1])[SH:2]
product: C#CC(O)(CN)C([CH3:1])=[S:2]
bonds: broken S2-H3; formed C1-H3
barrier: 64 ± 1 kcal/mol
reaction energy: -5 ± 1 kcal/mol

reactant: C=C(C(O)(CN)[C:2]#[CH:1])[SH:3]
product: C=C1C(O)(CN)[C:2](=[CH2:1])[S:3]1
bonds: broken S3-H4; formed C1-H4, C2-S3
barrier: 64 ± 1 kcal/mol
reaction energy: -20 ± 1 kcal/mol

reactant: NC[C:2](O)(C#[CH:1])[C:3](S)=[CH2:4]
product: NC[C:2](O)=C=[CH2:1].S[C:3]#[CH:4]
bonds: broken C2-C3, C4-H5; formed C1-H5
barrier: 72 ± 1 kcal/mol
reaction energy: +39 ± 1 kcal/mol